Computed reactions, easiest found (electronic energies, gas phase; closed-shell steps only)

C=CC(C)(C)/C(C)=C/N
* C[C@H]1C(C)(C)[C@@]1(C)C=N, energy change 2.3 ± 0.6 kcal/mol; activation energy 55.2 ± 0.6 kcal/mol
* CC1(C)CCC/C1=C\N, energy change -18.0 ± 0.6 kcal/mol; activation energy 71.9 ± 2.1 kcal/mol
* CC1(C)C=CC1(C)CN, energy change 11.2 ± 0.6 kcal/mol; activation energy 105.2 ± 0.7 kcal/mol